Calculated reactions (gas phase, electronic energies; reactants and products apart; closed-shell steps only; ±0.6 kcal/mol)

O[Si@H]1CNC[C@@H:2]([OH:1])[CH2:3]1>>O[SiH]1CNC[CH:2]=[CH:3]1.[OH2:1]
broken O1-C2, C3-H4; formed O1-H4
barrier 71 kcal/mol; reaction energy 16 kcal/mol

O[C@@H]1C[NH:1][CH2:2][Si@H:3]([OH:4])C1>>OC1C[NH+:1]([CH3:2])[SiH:3]([O-:4])C1
broken C2-Si3, O4-H5; formed N1-Si3, C2-H5
barrier 75 kcal/mol; reaction energy 11 kcal/mol

O[C@@H]1CNC[Si@H:1]([OH:2])[CH2:3]1>>OC(CNC[SiH:1]=[O:2])[CH3:3]
broken Si1-C3, O2-H4; formed C3-H4
barrier 76 kcal/mol; reaction energy 41 kcal/mol

O[Si@H]1CNC[C@@H:2]([OH:1])[CH2:3]1>>O[SiH](CNC[CH:2]=[O:1])[CH3:3]
broken O1-H4, C2-C3; formed C3-H4
barrier 88 kcal/mol; reaction energy 11 kcal/mol

O[Si@H]1CN[CH2:3][C@@H:2]([OH:1])C1>>O[SiH](CN[CH3:3])C[CH:2]=[O:1]
broken O1-H4, C2-C3; formed C3-H4
barrier 89 kcal/mol; reaction energy 11 kcal/mol


CC(=[O:3])[OH:4].CS(=O)(=O)C[C:1](Cl)=[O:2]>>CC([O:3][C:1](Cl)(CS(C)(=O)=O)[OH:2])=[O:4]
broken O4-H5; formed C1-O3, O2-H5
barrier 15 kcal/mol; reaction energy -5 kcal/mol


N[NH2:3].O=[C:1](CC1CCC1)[Cl:2]>>N[NH:3][C:1](=O)CC1CCC1.[ClH:2]
broken C1-Cl2, N3-H4; formed C1-N3, Cl2-H4
barrier 5 kcal/mol; reaction energy -14 kcal/mol